Computed reactions and barriers (gas phase, no zero-point energy; reactants and products apart; from a machine-learned potential)

C[C@@H]1[CH2:1][C@@H:2]([OH:3])[C:4]1=[S:5] → C[C@@H]1[CH2:1][C@@:4]1([CH:2]=[O:3])[SH:5] (rearrangement): broken C1-C2, O3-H6; formed C1-C4, S5-H6; activation energy 23.1 ± 0.5 kcal/mol, energy change -4.3 ± 0.5 kcal/mol

C[C@@H]1C[C@@H:1]([OH:2])[C:3]1=[S:4] → C[C@@H]1C[C:1](=[O:2])[C@H:3]1[SH:4] (rearrangement): broken C1-H5, O2-H6; formed C3-H5, S4-H6; activation energy 36.6 ± 0.5 kcal/mol, energy change -10.3 ± 0.5 kcal/mol

C[C@@H:1]1[CH2:2][C@@H:3]([OH:4])[C:5]1=[S:6] → C/[CH:1]=[C:5](\[CH2:2][CH:3]=[O:4])[SH:6] (rearrangement): broken C1-C2, C3-C5, O4-H7; formed C2-C5, S6-H7; activation energy 44.4 ± 0.5 kcal/mol, energy change -8.1 ± 0.5 kcal/mol

C[C@@H]1C(=S)[C@@H:2]([OH:3])[CH2:1]1 → CC(C(=S)[CH:2]=[O:3])[CH3:1] (rearrangement): broken C1-C2, O3-H4; formed C1-H4; activation energy 81.1 ± 0.5 kcal/mol, energy change -12.1 ± 0.5 kcal/mol

* * *

CO[C@@H](C)[C@:1]1(F)[NH:2][C:3]1=N → COC(C)[C:1](F)=[NH:2].[NH+]#[C-:3] (retro-[2+1] cycloaddition): broken C1-C3, N2-C3; activation energy 34.2 ± 0.7 kcal/mol, energy change -3.2 ± 0.6 kcal/mol

CO[C@@H](C)[C@@:1]1([F:2])C(=N)[NH:3]1 → COC(C)[C:1]1=[N:3]C1=N.[FH:2] (loss of hydrogen fluoride): broken C1-F2, N3-H4; formed F2-H4; activation energy 58.2 ± 0.6 kcal/mol, energy change 17.4 ± 0.6 kcal/mol

CO[C@H](C)[C@@:1]1(F)[NH:2][C:3]1=N → CO[C@H](C)[C@H:1](F)[N:2]=[C:3]=N (rearrangement): broken C1-C3, N2-H4; formed C1-H4; activation energy 62.3 ± 0.6 kcal/mol, energy change -25.7 ± 0.6 kcal/mol

CO[C@@H](C)[C@@]1(F)C(=[NH:2])[NH:1]1 → CO[C@@H](C)[C@@]1(F)C([NH2:2])=[N:1]1 ([1,3] hydrogen shift): broken N1-H3; formed N2-H3; activation energy 69.8 ± 0.6 kcal/mol, energy change -10.6 ± 0.6 kcal/mol

C[O:1][C@H:2]([C@]1(F)NC1=N)[CH3:3] → C[OH:1].N=C1NC1(F)[CH:2]=[CH2:3] (loss of methanol): broken O1-C2, C3-H4; formed O1-H4; activation energy 74.2 ± 0.6 kcal/mol, energy change 19.2 ± 0.6 kcal/mol

* * *

F[C:1]#C[N:2]1[C@@H]2SC[CH2:4][C@@H:3]21 → F[CH:1]=C=[N:2]C1SC[CH:4]=[CH:3]1 (rearrangement): broken N2-C3, C4-H5; formed C1-H5; activation energy 26.5 ± 0.6 kcal/mol, energy change -34.3 ± 0.6 kcal/mol

F[C:1]#C[N:2]1[C@@H]2SCC[C@@H:3]21 → F[C:1]1=C=[N:2][C@@H]2SCC[C@H:3]21 ([1,3] shift of a group): broken N2-C3; formed C1-C3; activation energy 55.5 ± 2.1 kcal/mol, energy change 10.7 ± 2.1 kcal/mol

F[C:1]#C[N:2]1[C@@H:3]2CCS[C@H:4]12 → F[CH:1]=C=[N:2][C:3]1=[CH:4]SCC1 (rearrangement): broken N2-C4, C3-H5; formed C1-H5; activation energy 56.0 ± 2.1 kcal/mol, energy change -38.5 ± 0.6 kcal/mol

F[C:1]#C[N:2]1[C@H:3]2CCS[C@@H:4]12 → F[CH:1]=C=[N:2][C:4]1=[CH:3]CCS1 (rearrangement): broken N2-C3, C4-H5; formed C1-H5; activation energy 65.6 ± 2.1 kcal/mol, energy change -37.0 ± 0.6 kcal/mol

FC#CN1[C@@H]2[C@H]1[S:3][CH2:2][CH2:1]2 → FC#CN1[C@@H]([CH:1]=[CH2:2])[C@H]1[SH:3] (rearrangement): broken C1-H4, C2-S3; formed S3-H4; activation energy 81.0 ± 0.7 kcal/mol, energy change 20.3 ± 0.6 kcal/mol

* * *

C=C1[C@@H](C)C[S:1][C@@H:2]1[SH:3] → C=C(C(C)C[SH:1])[CH:2]=[S:3] (rearrangement): broken S1-C2, S3-H4; formed S1-H4; activation energy 40.1 ± 0.6 kcal/mol, energy change 12.3 ± 0.6 kcal/mol

C[C@@H]1C(=[CH2:1])[C@@H:4](S)[S:3][CH2:2]1 → CC(/C([CH3:1])=[CH:4]\S)[CH:2]=[S:3] (rearrangement): broken C2-H5, S3-C4; formed C1-H5; activation energy 70.6 ± 2.1 kcal/mol, energy change 14.5 ± 0.6 kcal/mol

* * *

CN(C#N)[C:3]#[N:4].NC([CH3:1])=[NH:2] → CN(C#N)[C:3]([NH:2]C(N)=[CH2:1])=[NH:4] (addition): broken C1-H5; formed N2-C3, H5-N4; activation energy 31.8 ± 0.7 kcal/mol, energy change -17.4 ± 0.7 kcal/mol

CC(N)=[NH:1].CN(C#N)[C:2]#[N:3] → C/C(N)=[N:1]\[C:2](N(C)C#N)=[NH:3] (addition): broken N1-H4; formed N1-C2, H4-N3; activation energy 39.8 ± 0.7 kcal/mol, energy change -31.2 ± 0.7 kcal/mol

* * *

C=C1[C:1](=C=[C:2]=O)[N:3]1[SH:4] → C=C1[C:1]#C[C:2]([O-])=[SH:4]#[N+:3]1 ([2,3] sigmatropic shift): broken C1-N3; formed C2-S4; activation energy 16.1 ± 2.1 kcal/mol, energy change 6.2 ± 0.6 kcal/mol

C=C1C(=[C:1]=C=O)N1[SH:2] → C=C1/C(=[CH:1]\C#[O+])N1[S-:2] ([1,4] hydrogen shift): broken S2-H3; formed C1-H3; activation energy 16.4 ± 0.6 kcal/mol, energy change -9.2 ± 0.6 kcal/mol

O=C=C=C1C(=[CH2:1])N1[SH:2] → O=C=C=C1C([CH3:1])=[N+]1[S-:2] ([1,4] hydrogen shift): broken S2-H3; formed C1-H3; activation energy 31.3 ± 0.6 kcal/mol, energy change -4.2 ± 0.6 kcal/mol

C=[C:1]1C(=C=C=[O:2])[N:3]1S → C=[C:1]1/C(=[N:3]/S)C#C[O:2]1 ([1,5] shift of a group): broken C1-N3; formed C1-O2; activation energy 58.6 ± 0.6 kcal/mol, energy change 39.1 ± 0.6 kcal/mol

* * *

FC1=[C:2]=C([NH2:1])C[SiH](F)O1 → FC1=[CH:2]C(=[NH:1])C[SiH](F)O1 ([1,3] hydrogen shift): broken N1-H3; formed C2-H3; activation energy 31.8 ± 0.6 kcal/mol, energy change -33.4 ± 0.6 kcal/mol

NC1=C=[C:1]([F:2])[O:3][SiH:4](F)C1 → NC(=C=[C:1]=[O:3])C[SiH:4](F)[F:2] (rearrangement): broken C1-F2, O3-Si4; formed F2-Si4; activation energy 53.2 ± 0.7 kcal/mol, energy change -34.9 ± 0.6 kcal/mol

NC1=[C:1]=C(F)O[SiH:2](F)C1 → NC1=[CH:1][C-](F)[O+]=[Si:2](F)C1 (hydrogen shift): broken Si2-H3; formed C1-H3; activation energy 54.1 ± 0.7 kcal/mol, energy change -10.1 ± 0.7 kcal/mol

* * *

C1=[NH+]NN[C:3]=1[O-:2].C[C@@H]1C[Si@H:1]1Cl → C[C@@H]1C[Si@:1]1(Cl)[O:2][C@H:3]1[C]NNN1 (addition): broken Si1-H4; formed Si1-O2, H4-C3; activation energy 23.4 ± 0.8 kcal/mol, energy change -26.3 ± 0.8 kcal/mol

C[C@H:1]1[Si@H](Cl)[CH2:2]1.[O-]C1=[C:3]=[NH+]NN1 → C[C@H:1]1[Si@H](Cl)[CH2:2][C@@:3]12NNNC2=O (two become one): broken C1-C2; formed C1-C3, C2-C3; activation energy 37.3 ± 2.2 kcal/mol, energy change -76.3 ± 0.8 kcal/mol